Lowest calculated barriers found (electronic energies, gas phase; relative to separate molecules; products apart, ions in contact; closed-shell steps only)

Reactions of Clc1ccc(C2CO2)cc1.NO

| product | barrier (eV) | reaction energy (eV) |
|---|---|---|
| ONCC(O)c1ccc(Cl)cc1 | 2.10 ± 0.04 | -1.49 ± 0.04 |
| ON[C@H]1CC(Cl)=CC=C1[C@@H]1CO1 | 2.77 ± 0.04 | 0.41 ± 0.04 |
| ON[C@H]1C=C([C@@H]2CO2)C=C[C@@H]1Cl | 2.93 ± 0.04 | 0.60 ± 0.04 |

Reactions of C=NC(=C)OC(=N)C=S

| product | barrier (eV) | reaction energy (eV) |
|---|---|---|
| C=C=NCNC(=O)C=S | 1.03 ± 0.03 | -0.53 ± 0.03 |
| C=NC(=O)CSC=C=N | 1.50 ± 0.03 | -0.27 ± 0.03 |
| C=NC(C)=O.N#CC=S | 1.57 ± 0.03 | -0.21 ± 0.03 |
| N=C(C=S)OC1=NCC1 | 1.59 ± 0.03 | -0.14 ± 0.03 |
| C#CN=C.NC(=O)C=S | 2.34 ± 0.03 | 0.89 ± 0.03 |

Reactions of CN(C)C1CO1.CS

| product | barrier (eV) | reaction energy (eV) |
|---|---|---|
| C=[O+]CN(C)C.C[S-] | 3.25 ± 0.02 | 2.19 ± 0.09 |